Calculated reactions, lowest barriers found (electronic energies, gas phase; products apart; from a machine-learned potential, ±0.4 kcal/mol)

**C=COCc1ccco1**

| product | barrier (kcal/mol) | reaction energy (kcal/mol) |
|---|---|---|
| C=C1OC=CC1CC=O | 35.8 | -3.2 |
| C#C.OCc1ccco1 | 83.1 | 33.0 |
| C=CO/C=C1\C=CCO1 | 85.2 | 15.3 |
| C=C=CC(=O)COC=C | 89.4 | 27.2 |
| c1cc2c(o1)COCC2 | 113.5 | -16.3 |